Lowest calculated barriers found (gas phase, no zero-point energy; reactants and products apart; closed-shell steps only; machine-learned potential, ±0.6 kcal/mol)

Start: O=C1CNC1Cl.S=C=NC=S

| product | reaction energy (kcal/mol) | barrier (kcal/mol) | kind |
|---|---|---|---|
| S=C=NC(=S)O[C@H]1CN[C@H]1Cl | -18.1 | 38.0 | addition |
| S=C1N=CSO[C@]12CN[C@@H]2Cl | 3.1 | 45.5 | [4+2] cycloaddition |
| S=C/N=C(/S)OC1=CNC1Cl | 17.4 | 49.6 | addition |

Start: COCC(=O)C1CN1

| product | reaction energy (kcal/mol) | barrier (kcal/mol) | kind |
|---|---|---|---|
| C=C(O)C1CN1.C=O | 16.9 | 61.9 | loss of formaldehyde |
| COC/C(O)=C1/CN1 | 23.1 | 73.8 | [1,3] hydrogen shift |
| C1=NC1.COC.[C-]#[O+] | 40.4 | 84.5 |  |
| C1CN1.COC=C=O | 43.2 | 89.2 |  |

Start: CC1=C(C)N(C)C(O)S1

| product | reaction energy (kcal/mol) | barrier (kcal/mol) | kind |
|---|---|---|---|
| C/C(S)=C(\C)N(C)C=O | -1.7 | 23.0 |  |
| C/N=C(\C)C(C)SC=O | 3.1 | 42.6 |  |
| C[C-]1C(C)SC(O)=[N+]1C | 38.2 | 66.6 | hydrogen shift |
| CC(=S)/C(C)=N\C(C)O | 8.7 | 78.5 |  |
| CC(=S)C(C)(C)/N=C/O | 2.9 | 85.7 |  |

Start: CC(=O)N(S)CF

| product | reaction energy (kcal/mol) | barrier (kcal/mol) | kind |
|---|---|---|---|
| C/C(O)=[N+](/[S-])CF | 9.9 | 13.1 | [1,4] hydrogen shift |
| C/C(=N\CF)OS | 23.6 | 47.0 | [1,3] shift of a group |
| C=NS.CC(=O)F | 17.8 | 55.5 |  |
| C/C(=N\S)OCF | 14.3 | 69.7 | [1,3] shift of a group |
| C=C(O)N(S)CF | 22.4 | 70.3 | [1,3] hydrogen shift |
| C=NC(C)=O.FS | 37.8 | 76.8 |  |
| C=C=O.FCNS | 35.6 | 78.5 | loss of ketene |